[1,3] hydrogen shift: 10 computed examples (electronic energies, gas phase; closed-shell steps only; from a machine-learned potential, ±0.6 kcal/mol)

barrier, reaction energy in kcal/mol
O=C1OCC[C@@H]1[C@@H]1CO1 → OC1=C(C2CO2)CCO1: 77.4, +20.3
CC(=O)C/C(C)=N\CF → C=C(CC(C)=O)NCF: 67.0, +0.1
CCC(C)/C(=N/C#N)OC → CC/C(C)=C(\NC#N)OC: 71.0, +14.9
O=C1CC([N+](=O)[O-])CO1 → O=C1C/C(=[N+](\[O-])O)CO1: 65.3, +11.7
O=C1[C@H](CCl)CC[C@@H]1CF → OC1=C(CCl)CCC1CF: 82.8, +7.5
CCC1CCC(=O)S1 → CCC1CC=C(O)S1: 76.2, +20.6
C/C=C/NC(C)N → CC/C=N/C(C)N: 68.6, -4.3
O=C1OCCC1[SiH3] → OC1=C([SiH3])CCO1: 71.7, +19.2
CNCCC1NC1=O → CNCCC1N=C1O: 71.4, +11.2
C=C1NC(=S)C(=O)O1 → CC1=NC(=S)C(=O)O1: 71.1, -0.8